[R]CS(N)(=O)=O ([1,3] hydrogen shift): computed barriers against R (gas phase, no zero-point energy; lowest routes found; ±0.6 kcal/mol)

R = difluoromethyl: NS(=O)(=O)CC(F)F → N=S(=O)(O)CC(F)F

| R | barrier (kcal/mol) | reaction energy (kcal/mol) |
|---|---|---|
| isopropyl | 47 | 25 |
| dihydroxyboryl | 47 | 21 |
| ethyl | 47 | 25 |
| isopropenyl | 47 | 25 |
| cyclopropyl | 47 | 26 |
| silyl | 47 | 24 |
| methyl | 47 | 25 |
| 4-methoxyphenyl | 47 | 25 |
| phenyl | 47 | 25 |
| carboxymethyl | 47 | 25 |
| dimethylphosphino | 47 | 23 |
| 4-fluorophenyl | 47 | 25 |
| 2-oxopropyl | 47 | 25 |
| H | 47 | 25 |
| chloromethyl | 48 | 25 |
| dimethylamino | 48 | 23 |
| vinyl | 48 | 26 |
| difluoromethyl | 48 | 26 |
| 4-aminophenyl | 48 | 25 |
| trifluoromethyl | 48 | 25 |
| allyl | 48 | 25 |
| hydroxymethyl | 48 | 24 |
| 2-furyl | 48 | 26 |
| methylsulfonyl | 48 | 23 |
| propynyl | 48 | 25 |
| chloro | 48 | 24 |
| carbamoyl | 48 | 25 |
| 2-hydroxyethyl | 48 | 26 |
| fluoro | 48 | 24 |
| oxiranyl | 48 | 24 |
| methoxy | 48 | 24 |
| hydroxy | 49 | 26 |
| carboxy | 49 | 24 |
| trifluoromethoxy | 49 | 26 |
| phenoxy | 49 | 24 |
| acetyl | 49 | 27 |
| propargyl | 49 | 25 |
| cyanomethyl | 50 | 23 |
| methoxycarbonyl | 51 | 23 |